Loss of water, calculated (gas phase, electronic energies; products apart; closed-shell steps only; from a machine-learned potential, ±0.6 kcal/mol)

(barrier, reaction energy; kcal/mol)
- C[C@H]1[C@H](C(O)=C=O)C(=N)N1O → CC1=NC(=N)C1C(O)=C=O.O: 71.8, -14.5
- C=C1O[C@H]1[C@@](C)(O)NC → C=C1OC1/C(C)=N\C.O: 55.3, 13.0
- NC/C(Cl)=N/CO → C=N/C(Cl)=C\N.O: 70.7, 12.0
- CN(C)/C=C/CCO → C=C/C=C/N(C)C.O: 73.0, 8.2
- C=C1O[C@H]1[C@@](C)(O)NC → C=C(NC)C1OC1=C.O: 55.8, 15.7
- C/C=C1\C=C(Cl)CCC1O → C/C=C1/C=CCC(Cl)=C1.O: 69.7, 8.1
- C=CN(C)CCO → C=CN(C)C=C.O: 74.7, 7.0
- CN(/C=C/C(=O)O)CCO → C=CN(C)/C=C/C(=O)O.O: 74.2, 7.1
- C=C1O[C@H]1[C@@](C)(O)NC → C=C1O/C1=C(/C)NC.O: 58.2, 24.6
- CN(/C=C/CCO)CF → C=C/C=C/N(C)CF.O: 72.5, 7.0